Easiest reactions found, calculated (gas phase, electronic energies; reactants and products apart; closed-shell steps only; from a machine-learned potential)

product, barrier, reaction energy (kcal/mol)

Reactions of C=C(C)NC(O)B(C)O
CC(C)=[NH+]C1O[B-]1(C)O	36.3 ± 0.6	13.9 ± 0.6
CC(C)=[NH+][B-](C)(O)C=O	40.5 ± 0.6	-3.6 ± 0.7
C=C(C)N.CB(O)C=O	46.9 ± 0.7	18.4 ± 0.6
C=C(C)/N=C/B(C)O.O	60.8 ± 0.7	11.3 ± 0.6
C=C([CH2-])[NH2+]C(O)B(C)O	83.6 ± 0.7	58.0 ± 0.6

---

Reactions of CC1=NSN=CC1(N)F
Cc1nsncc1=N.F	30.2 ± 0.7	5.6 ± 0.7
C#N.C/C(N=S)=C(\N)F	64.1 ± 0.7	39.1 ± 2.1
C[C@]12NSN=C[C@@]1(F)N2	75.2 ± 0.6	27.5 ± 0.6
C[C@H](N=S)[C@@](N)(F)C#N	101.0 ± 2.1	23.1 ± 2.1

---

Reactions of CCCOC1=NC1
C=CC.O=C1CN1	48.6 ± 0.5	8.9 ± 0.5
CCCOCC#N	62.2 ± 2.1	-31.1 ± 0.5
C=NC(=O)CCC	68.7 ± 2.1	-38.0 ± 0.5
C1COC2(C1)CN2	82.9 ± 0.5	-17.2 ± 0.5

---

Reactions of C/C=C(\OC)C(C)(C=S)NC
C=C(NC)/C(=C/C)OC.C=S	63.1 ± 0.8	21.4 ± 0.8
C/C=C(OC)/C(C)=N\C.C=S	63.6 ± 0.8	19.1 ± 0.8
CC[C@]1(OC)N(C)[C@@]1(C)C=S	72.0 ± 0.8	4.2 ± 0.8
CNC(C)(C=S)C(=O)C(C)C	74.4 ± 0.8	-25.7 ± 0.8
CO[C@H]1[C@H](C)N(C)[C@]1(C)C=S	84.7 ± 2.1	-0.2 ± 0.8

---

Reactions of C=NOC1=CC1.N=C=CCOS
C=NO[C@H]1C[C@@H]1[C@H](C#N)COS	16.7 ± 0.8	-77.5 ± 0.8
C=NOC1(C(=N)/C=C\OS)CC1	24.9 ± 0.8	-63.2 ± 0.8

---

Reactions of C=CC(C)(C)N(O)[SiH3]
C=CC(C)(C)N[SiH2]O	38.7 ± 0.6	-82.1 ± 0.6
C=CC(C)(C)N1O[SiH2]1.[H][H]	57.0 ± 0.6	19.9 ± 0.6
CC=C(C)C.ON=[SiH2]	61.5 ± 0.6	36.3 ± 0.6